Computed reactions and their energies (gas phase, no zero-point energy; products apart; from a machine-learned potential, ±0.6 kcal/mol)

NCCC[CH2:1][CH:2](F)[Br:3] → NCCC/[CH:1]=[CH:2]/F.[BrH:3] (loss of hydrogen bromide): broken C1–H4, C2–Br3; formed Br3–H4; ΔE = 21.6 kcal/mol

NCCC[CH2:1][CH:2](F)[Br:3] → NCCC/[CH:1]=[CH:2]\F.[BrH:3] (loss of hydrogen bromide): broken C1–H4, C2–Br3; formed Br3–H4; ΔE = 21.2 kcal/mol

NCCC[CH2:1][CH:2](Br)[F:3] → NCCC/[CH:1]=[CH:2]\Br.[FH:3] (loss of hydrogen fluoride): broken C1–H4, C2–F3; formed F3–H4; ΔE = 14.0 kcal/mol

NCCC[CH2:1][CH:2](Br)[F:3] → NCCC/[CH:1]=[CH:2]/Br.[FH:3] (loss of hydrogen fluoride): broken C1–H4, C2–F3; formed F3–H4; ΔE = 14.6 kcal/mol

FC(Br)CC[CH2:3][CH2:2][NH2:1] → FC(Br)CC[CH:3]=[CH2:2].[NH3:1] (loss of ammonia): broken N1–C2, C3–H4; formed N1–H4; ΔE = 13.7 kcal/mol

NCC[CH2:1][CH2:2][CH:3](F)[Br:4] → NCC[CH2:1][CH:3](F)[CH2:2][Br:4] (rearrangement): broken C1–C2, C3–Br4; formed C1–C3, C2–Br4; ΔE = -1.6 kcal/mol

* * *

C/C(F)=[C:2](/[S:1]C)[OH:3] → CC(F)=[C:2]=[O:3].C[SH:1] (loss of methanethiol): broken S1–C2, O3–H4; formed S1–H4; ΔE = 29.1 kcal/mol